Loss of ethane, calculated (electronic energies, gas phase; products apart; closed-shell steps only; ±0.03 eV)

barrier, reaction energy in eV
CCC(S)CC(C)(C)OC>>CC.COC(C)(C)CC=S  3.49  +0.87
CC[C@@H](O)N[C@@H](C)F>>CC.CC(F)NC=O  3.60  +0.12
CCC(O)(CO)C(C)=O>>CC.CC(=O)C(=O)CO  4.10  +0.76
CCSC(N)(CC)OC>>CC.CCSC(=N)OC  4.14  +0.32
CCC(N)(O)C(=O)OC>>CC.COC(=O)C(=N)O  4.41  +0.55
C=C(C)C(CC)NC(C)C>>C=C(C)/C=N/C(C)C.CC  4.57  +0.45